Loss of methane, calculated barrier and reaction energy (gas phase, no zero-point energy; products apart; closed-shell steps only; from a machine-learned potential, ±0.6 kcal/mol)

(barrier, reaction energy; kcal/mol)
C[BH2-]/[NH+]=C(/C)Br → B/N=C(/C)Br.C: 42, +8
CC(C)/C(N)=C(/O)CBr → C.C/C=C(N)\C(O)=C\Br: 87, +20
CC/C=C(/C)[C@@H](C)[C@@H](C)O → C.C/C=C\C(C)=C/C(C)O: 93, +21
CCC1C[BH-](C)[O+]1C → C.CCC1=[O+][BH-](C)C1: 95, -3
CC(=N)[C@@H](C)N[C@H](C)N → C.CC(=N)C(C)/N=C/N: 98, +6